Isomers, calculated energies in kcal/mol (gas phase, no zero-point energy; best shapes found; from a machine-learned potential)

isomer,energy
COC/C=C(O)/C(Br)=C\C=O,0.0
CO/C=C\C(=O)/C(Br)=C\CO,1.6 ± 0.8
COC[C@@H]1C(=O)[C@]1(Br)/C=C\O,23.9 ± 0.8

isomer,energy
C/C=C\C=S,0.0
C=C/C=C\S,2.5 ± 0.3
CC=C=CS,16.8 ± 0.3
C#CC(C)S,19.5 ± 0.3
CCC1=CS1,30.8 ± 0.4

isomer,energy
CC(=O)SCC1C[OH+]1,0.0
CC(=O)[O+]1CC1CS,4.8 ± 0.6
CC(=O)[SH+]CC1CO1,6.0 ± 0.6

isomer,energy
C=C1OC(C)O/C1=C\C,0.0
C=COC(=C)C(=O)CC,9.6 ± 0.4
C=COC(=C)/C(O)=C\C,22.6 ± 0.4
C=C=C(CC)OCC=O,31.1 ± 0.4